Calculated reactions and barriers (electronic energies, gas phase; relative to separate molecules; closed-shell steps only; ±0.9 kcal/mol)

CN1C[CH:1]=[CH:2]C1.S=C=C(Br)S[CH3:3] → CN1C[CH:1]([CH2:3]SC(Br)=C=S)[CH2:2]C1 (addition): broken C3–H4; formed C1–C3, C2–H4; Ea = 84.4 kcal/mol   ΔE = -26.6 kcal/mol